Isomers, calculated energies in kJ/mol (gas phase, electronic energies; best shapes found; ±2 kJ/mol)

C[C@@H]1CCS[C@H](C)C1 < CC1CCCCCS1 < C=C(C)SCCCC
0, 29, 87